Calculated reaction energies (electronic energies, gas phase; reactants and products apart; closed-shell steps only; ±0.7 kcal/mol)

Reactant: C1N[C@@H]2C[C@@H]2O1.C=C/C(C)=C/Cl
Product: C/C=C(/C)[C@@H](Cl)[C@@]12C[C@@H]1OCN2
Reaction energy: -24.6 kcal/mol

Reactant: C1N[C@@H]2C[C@@H]2O1.C=C/C(C)=C/Cl
Product: C/C(=C/C[C@]12C[C@H]1NCO2)CCl
Reaction energy: -24.4 kcal/mol

Reactant: C1N[C@@H]2C[C@@H]2O1.C=C/C(C)=C/Cl
Product: C/C=C(/C)[C@@H](Cl)[C@]12C[C@H]1NCO2
Reaction energy: -24.8 kcal/mol

Reactant: CC(C)C1CNC1=O
Product: C=CC(C)C.N=C=O
Reaction energy: 11.1 kcal/mol

Reactant: CC(C)C1CNC1=O
Product: CC(C)C1CN=C1O
Reaction energy: 16.0 kcal/mol

Reactant: CC(C)C1CNC1=O
Product: C=N.CC(C)C=C=O
Reaction energy: 39.9 kcal/mol

Reactant: CC(C)C1CNC1=O
Product: CC(C)C(=C=O)CN
Reaction energy: 17.8 kcal/mol

Reactant: CC(C)C1CNC1=O
Product: CC(C)C1=C(O)NC1
Reaction energy: 32.1 kcal/mol

Reactant: CC(C)C1CNC1=O
Product: CC(C)CCN=C=O
Reaction energy: -6.8 kcal/mol

Reactant: C=C(F)CNN.[SiH3]NC1CO1
Product: C[C@@](F)(CNN)N([SiH3])[C@H]1CO1
Reaction energy: -28.8 kcal/mol

Reactant: CC(=O)O[C@@H]1NC(=O)[C@H]1O
Product: CC(=O)O/C=C/O.N=C=O
Reaction energy: 14.3 kcal/mol

Reactant: CC(=O)O[C@@H]1NC(=O)[C@H]1O
Product: CC(=O)O.O=C1NC=C1O
Reaction energy: 33.0 kcal/mol

Reactant: CC(=O)O[C@@H]1NC(=O)[C@H]1O
Product: CC(=O)OC=N.O=C=CO
Reaction energy: 47.1 kcal/mol

Reactant: CC(=O)O[C@@H]1NC(=O)[C@H]1O
Product: CC(=O)O[C@H]1[C@H](O)N1C=O
Reaction energy: 20.4 kcal/mol

Reactant: CC(=O)O[C@@H]1NC(=O)[C@H]1O
Product: CC(=O)O/C=N\C(=O)CO
Reaction energy: 3.0 kcal/mol